Computed barriers for different R in [R]C1(C)OCCO1 (loss of acetaldehyde) (gas phase, electronic energies; products apart; closed-shell steps only; lowest routes found; machine-learned potential)

R = acetyl: CC(=O)C1(C)OCCO1 → CC(=O)C(C)=O.CC=O

barrier, reaction energy (kcal/mol)
R = trimethylsilyl, 78.2 ± 0.7, 6.6 ± 0.7
R = cyanomethyl, 82.2 ± 0.6, 7.7 ± 0.6
R = 2-oxopropyl, 81.6 ± 0.4, 5.6 ± 0.4
R = silyl, 77.8 ± 0.5, 6.5 ± 0.5
R = formyl, 79.3 ± 0.4, 6.8 ± 0.3
R = aminomethyl, 82.0 ± 0.6, 5.5 ± 0.6
R = cyclobutyl, 83.2 ± 0.5, 6.1 ± 0.4
R = difluoromethyl, 81.5 ± 0.7, 9.4 ± 0.6
R = methoxycarbonyl, 79.9 ± 0.5, 8.4 ± 0.4
R = methyl, 71.8 ± 0.3, 5.6 ± 0.3
R = 4-fluorophenyl, 82.1 ± 0.9, 3.9 ± 0.9
R = trifluoromethyl, 81.4 ± 0.7, 11.5 ± 0.7
R = 2-hydroxyethyl, 86.3 ± 0.4, 5.0 ± 0.4
R = phenyl, 82.3 ± 0.5, 4.1 ± 0.5
R = hydroxymethyl, 80.5 ± 0.4, 4.9 ± 0.3
R = acetyl, 78.8 ± 0.4, 5.9 ± 0.4
R = chloromethyl, 82.1 ± 0.6, 7.6 ± 0.6
R = dimethylphosphino, 80.1 ± 0.7, 3.9 ± 0.6
R = dihydroxyboryl, 78.4 ± 0.7, 4.4 ± 0.6
R = chloro, 80.5 ± 0.5, 4.2 ± 0.5